Calculated reactions (gas phase, electronic energies)

CC1(C[CH:1]([OH:2])[F:3])CC1 → CC1(C[CH:1]=[O:2])CC1.[FH:3] (loss of hydrogen fluoride): broken C1–F3, O2–H4; formed F3–H4; barrier 43.9 ± 0.6 kcal/mol

CC1([CH2:1][CH:2](O)[F:3])CC1 → CC1(/[CH:1]=[CH:2]\O)CC1.[FH:3] (loss of hydrogen fluoride): broken C1–H4, C2–F3; formed F3–H4; barrier 58.2 ± 0.6 kcal/mol

OC(F)C[C:2]1([CH3:1])C[CH2:3]1 → OC(F)C[C:2](C[CH3:3])=[CH2:1] (rearrangement): broken C1–H4, C2–C3; formed C3–H4; barrier 76.7 ± 2.1 kcal/mol

CC1([CH2:1][CH:2](F)[OH:3])CC1 → CC1(/[CH:1]=[CH:2]/F)CC1.[OH2:3] (loss of water): broken C1–H4, C2–O3; formed O3–H4; barrier 79.6 ± 0.6 kcal/mol

CC1([CH2:1][CH:2](F)[OH:3])CC1 → CC1([CH3:1])CC1.F[CH:2]=[O:3] (fragmentation): broken C1–C2, O3–H4; formed C1–H4; barrier 87.7 ± 0.6 kcal/mol

C[C:1]1([CH2:2][CH:3](F)[OH:4])CC1 → C[C:1]1([CH:3](F)[CH2:2][OH:4])CC1 (rearrangement): broken C1–C2, C3–O4; formed C1–C3, C2–O4; barrier 118.3 ± 0.6 kcal/mol